Easiest calculated reactions found for [SiH3][SiH2]Cl, by partner (gas phase, no zero-point energy; reactants and products apart; closed-shell steps only; ±1.7 kJ/mol)

barrier and reaction energy in kJ/mol
hydroxyborane → [SiH3][SiH2][OH+][BH2-]Cl   74   -2
phosphaethene → [SiH3]PC[SiH2]Cl   98   -168
hydrogen cyanide → [SiH3][SiH2]/N=C\Cl   149   29
ethanol → CCO[SiH]([SiH3])Cl.[H][H]   134   -90
N,N-dimethylvinylamine → CN(C)CC[SiH]([SiH3])Cl   140   -129
trimethylamine → C.CN(C)[SiH]([SiH3])Cl   281   -134